[1,3] hydrogen shift: 6 computed examples (gas phase, no zero-point energy; closed-shell steps only; from a machine-learned potential, ±2 kJ/mol)

(barrier, reaction energy; kJ/mol)
- CNC#CB(C)N → C[NH+]=C=C[B-](C)=N: 293, 212
- O=CCN=C=CNO → O=CC/N=C/C=N/O: 214, -113
- O=C[C@@]12CCC[C@@H]1N2 → O=[C-][C@@]12CCC[C@@H]1[NH2+]2: 287, 278
- CC(N=O)C(=C=O)C(C)(C)N → C/C(=N/O)C(=C=O)C(C)(C)N: 278, -81
- [BH3-]N(C#[O+])CCC#N → BN(C=O)CCC#N: 40, -162
- C=CNCC(=C)C → C=C(C)C/N=C/C: 267, -18